Lowest calculated barriers found (gas phase, electronic energies; products apart; closed-shell steps only; from a machine-learned potential, ±0.3 kcal/mol)

{"reactant": "C1CC(C2CCO2)C1", "reactions_kcal_mol": [{"product": "C=CC1CCC1.C=O", "barrier": 63.2, "reaction_energy": 12.6, "type": "retro-[2+2] cycloaddition"}, {"product": "C=C.O=CC1CCC1", "barrier": 63.7, "reaction_energy": 7.3, "type": "retro-[2+2] cycloaddition"}, {"product": "C1C[C@H]2CCO[C@H]2C1", "barrier": 76.9, "reaction_energy": -40.5}, {"product": "OC/C=C/C1CCC1", "barrier": 88.0, "reaction_energy": -7.6}, {"product": "OC/C=C\\C1CCC1", "barrier": 93.6, "reaction_energy": -4.9}]}